Computed reactions and their energies (gas phase, electronic energies; products apart; closed-shell steps only; from a machine-learned potential, ±3 kJ/mol)

# C#CC(C=C)N/C=C\OC

| product | reaction energy (kJ/mol) |
|---|---|
| C#C.C=C=CN/C=C\OC | 147 |
| C#C.C=C/C=N/C=C\OC | 58 |

* * *

# CON(CN)C(C)(S)CCl

| product | reaction energy (kJ/mol) |
|---|---|
| CO[NH+](CN)C(C)([S-])CCl | 70 |
| COC(C)(CCl)N(S)CN | -85 |

* * *

# CS/C(C)=C(/O)SC

| product | reaction energy (kJ/mol) |
|---|---|
| CS.CSC(C)=C=O | 66 |
| C=C(SC)C(=O)SC.[H][H] | 71 |
| C.CSC([O-])=C=[S+]C | 170 |
| C=C([SH+]C)[C-](O)SC | 306 |